Computed reactant, transition state and product (gas phase, no zero-point energy; ±0.6 kcal/mol)

CC(C)(C)C1(CO)CN1 → C/N=C(\CO)C(C)(C)C

Start (Å)
C -0.31 1.05 -1.57
C 0.46 0.50 -0.36
C 0.74 1.64 0.63
C 1.79 -0.04 -0.85
C -0.39 -0.57 0.33
C -1.62 -0.06 1.08
O -2.47 -1.12 1.45
C 0.19 -1.84 0.81
N -0.70 -1.82 -0.38
H -1.25 1.52 -1.27
H 0.29 1.80 -2.08
H -0.55 0.26 -2.28
H 1.25 1.26 1.51
H -0.17 2.14 0.94
H 1.39 2.38 0.16
H 1.67 -0.90 -1.52
H 2.44 -0.34 -0.03
H 2.31 0.73 -1.42
H -1.31 0.44 2.00
H -2.15 0.66 0.46
H -2.45 -1.73 0.71
H -0.24 -2.32 1.68
H 1.24 -2.03 0.64
H -0.14 -1.89 -1.22

Saddle point (Å), 64.3 kcal/mol above the start
C -0.32 1.27 -1.52
C 0.44 0.55 -0.40
C 0.76 1.53 0.73
C 1.75 0.02 -0.99
C -0.47 -0.59 0.10
C -1.63 -0.15 1.02
O -2.51 -1.22 1.23
C 0.22 -1.88 0.67
N -0.76 -1.63 -0.76
H -1.27 1.67 -1.17
H 0.28 2.10 -1.90
H -0.52 0.58 -2.34
H 1.24 1.02 1.57
H -0.13 2.03 1.10
H 1.44 2.30 0.37
H 1.56 -0.82 -1.66
H 2.45 -0.29 -0.21
H 2.24 0.81 -1.56
H -1.25 0.17 1.99
H -2.14 0.69 0.56
H -2.41 -1.77 0.43
H -0.27 -2.17 1.59
H 1.29 -1.76 0.64
H 0.01 -2.72 -0.07

Product (Å), -6.1 kcal/mol from the start
C -0.68 1.06 -1.54
C 0.43 0.72 -0.54
C 0.72 1.95 0.33
C 1.69 0.35 -1.31
C -0.03 -0.43 0.34
C -1.33 -0.24 1.11
O -2.34 -1.14 0.67
C 0.23 -2.62 1.19
N 0.66 -1.50 0.37
H -1.60 1.37 -1.04
H -0.37 1.88 -2.18
H -0.90 0.20 -2.18
H 1.53 1.74 1.03
H -0.15 2.27 0.90
H 1.03 2.78 -0.30
H 1.53 -0.51 -1.94
H 2.51 0.11 -0.63
H 2.00 1.20 -1.93
H -1.18 -0.46 2.17
H -1.68 0.79 1.04
H -2.48 -0.99 -0.26
H -0.45 -2.37 2.00
H 1.12 -3.10 1.59
H -0.27 -3.35 0.54

Bond lengths, start to saddle to product (Å; atoms in order): C5–C8 1.48, 1.57, 2.37; N9–H24 1.01, 1.50, 2.07; C8–H24 2.06, 1.14, 1.09


C[C@@H]1OC(=N)C[C@]1(C)O → C=C(N)OC(C)C(C)=O

Start (Å)
C 0.88 1.95 -0.77
C 0.74 0.69 0.04
O 1.62 -0.32 -0.50
C 1.11 -1.56 -0.22
N 1.77 -2.58 -0.56
C -0.23 -1.39 0.46
C -0.64 0.02 0.05
C -1.64 0.69 0.96
O -1.21 0.02 -1.25
H 0.63 1.77 -1.81
H 0.22 2.72 -0.38
H 1.91 2.32 -0.71
H 1.04 0.87 1.08
H 1.25 -3.42 -0.30
H -0.09 -1.45 1.54
H -0.95 -2.15 0.15
H -1.85 1.70 0.61
H -1.26 0.74 1.98
H -2.57 0.12 0.96
H -0.58 -0.37 -1.86

Saddle point (Å), 52.2 kcal/mol above the start
C 1.04 1.96 -0.72
C 0.78 0.78 0.18
O 1.71 -0.28 -0.17
C 1.01 -1.43 -0.08
N 0.84 -2.05 -1.25
C 0.03 -1.44 0.92
C -0.59 0.08 -0.06
C -1.78 0.55 0.75
O -0.82 -0.22 -1.30
H 0.85 1.67 -1.76
H 0.37 2.78 -0.46
H 2.06 2.30 -0.61
H 0.91 1.04 1.23
H 0.32 -2.91 -1.13
H 0.26 -1.04 1.90
H -0.71 -2.23 0.90
H -2.10 1.51 0.35
H -1.54 0.66 1.80
H -2.60 -0.15 0.63
H 0.10 -1.22 -1.64

Product (Å), +17.3 kcal/mol from the start
C 0.98 1.97 -0.42
C 0.41 0.65 0.06
O 1.10 -0.37 -0.62
C 0.86 -1.65 -0.24
N 1.31 -2.50 -1.24
C 0.35 -2.03 0.94
C -1.09 0.59 -0.23
C -1.98 1.42 0.65
O -1.52 -0.05 -1.16
H 0.83 2.07 -1.49
H 0.50 2.81 0.09
H 2.05 2.01 -0.21
H 0.57 0.56 1.14
H 1.01 -3.45 -1.10
H 0.12 -1.34 1.73
H 0.18 -3.08 1.12
H -1.92 2.46 0.34
H -1.67 1.37 1.70
H -3.01 1.08 0.55
H 1.07 -2.15 -2.15

Bond lengths, start to saddle to product (Å; atoms in order): C6–C7 1.53, 1.91, 3.21; O9–H20 0.96, 1.40, 3.47; N5–H20 3.48, 1.18, 1.01